Loss of water, calculated (gas phase, no zero-point energy; closed-shell steps only)

barrier in kcal/mol
CC(=O)C(C)(O)O → C=C(O)C(C)=O.O: 63.1 ± 0.3
NCC(O)(O)CCO → C=CC(O)(O)CN.O: 71.4 ± 0.6
CC(O)(O)C(N)=O → CC(=O)C(N)=O.O: 44.5 ± 0.5
CC#CCC(O)(O)C1CO1 → CC#CC/C(O)=C1\CO1.O: 78.6 ± 0.4
CS(=O)CC(O)(O)CO → CS(=O)C/C(O)=C\O.O: 76.3 ± 0.6
C=C(C)CC(O)(O)C1CO1 → C=C(C)/C=C(\O)C1CO1.O: 70.1 ± 0.4
CC(O)(O)c1ccco1 → CC(=O)c1ccco1.O: 43.0 ± 0.4
CC#CCC(N)(O)O → CC#CCC(N)=O.O: 36.4 ± 0.6
O/N=C/C=C(/O)COCF → O.O/N=C/C#CCOCF: 82.1 ± 0.7
C[C@H]1CN(O)C[C@@H](Br)O1 → C[C@H]1C=NC[C@@H](Br)O1.O: 66.0 ± 0.6
NC(O)(O)CS → NC(=O)CS.O: 34.9 ± 0.4
CSC(O)(O)CB(O)O → CSC(=O)CB(O)O.O: 41.6 ± 0.6
CCC(C)(O)CS → CC/C(C)=C\S.O: 68.6 ± 0.5
COC(=O)C(C)(O)O → C=C(O)C(=O)OC.O: 73.3 ± 0.3
CC(O)(O)CO → CC1(O)CO1.O: 61.8 ± 0.2